Computed reactions, easiest found (gas phase, electronic energies; products apart; ±0.6 kcal/mol)

Start: O[C@@H]1CC[C@H]2O[SiH2]P12
1. O=[SiH2].OC1CCC=P1; ΔE 43 kcal/mol; activation energy 38 kcal/mol
2. O=CCCC1O[SiH2]P1; ΔE 11 kcal/mol; activation energy 56 kcal/mol
3. OP1[C@@H]2CC[C@H]1O[SiH2]2; ΔE -23 kcal/mol; activation energy 60 kcal/mol
4. C1=CP2[SiH2]OC2C1.O; ΔE 10 kcal/mol; activation energy 71 kcal/mol